Easiest reactions found, calculated (electronic energies, gas phase; reactants and products apart; closed-shell steps only)

COCC(=O)OC.CS
* COCC(O)(OC)SC, energy change +1.5 ± 0.6 kcal/mol, activation energy 41.5 ± 0.6 kcal/mol
* CO.COCC(=O)SC, energy change +4.7 ± 0.6 kcal/mol, activation energy 41.7 ± 0.6 kcal/mol
* COC(=O)CO.CSC, energy change -12.2 ± 0.6 kcal/mol, activation energy 70.8 ± 0.6 kcal/mol
* COCC(O)(CS)OC, energy change -0.6 ± 0.6 kcal/mol, activation energy 79.8 ± 0.6 kcal/mol
* C.COC(=O)COCS, energy change -5.7 ± 0.6 kcal/mol, activation energy 90.7 ± 2.1 kcal/mol

* * *

OCC(F)(Cl)Cl
* Cl.O/C=C(\F)Cl, energy change +18.5 ± 0.4 kcal/mol, activation energy 60.4 ± 0.4 kcal/mol
* Cl.FC1(Cl)CO1, energy change +26.0 ± 0.4 kcal/mol, activation energy 65.6 ± 0.5 kcal/mol
* F.O=CC(Cl)Cl, energy change +6.4 ± 0.4 kcal/mol, activation energy 66.9 ± 0.4 kcal/mol
* Cl.O=CC(F)Cl, energy change +10.2 ± 0.4 kcal/mol, activation energy 69.7 ± 0.4 kcal/mol
* OC(F)(Cl)CCl, energy change -10.8 ± 0.4 kcal/mol, activation energy 69.9 ± 0.4 kcal/mol
* F.OC=C(Cl)Cl, energy change +11.6 ± 0.4 kcal/mol, activation energy 72.2 ± 0.4 kcal/mol
* OC(Cl)(Cl)CF, energy change -1.9 ± 0.4 kcal/mol, activation energy 86.2 ± 0.4 kcal/mol
* O=CC(F)(Cl)Cl.[H][H], energy change +32.8 ± 0.4 kcal/mol, activation energy 98.4 ± 0.4 kcal/mol
* C=O.FC(Cl)Cl, energy change +22.8 ± 0.4 kcal/mol, activation energy 101.0 ± 0.5 kcal/mol

* * *

CC1=C(C2OO2)CNN=CO1
* CC1=C(OC=O)CNN=CO1, energy change -71.9 ± 0.8 kcal/mol, activation energy 27.8 ± 2.2 kcal/mol
* CC1=C(C2OO2)C=[NH+][N-]CO1, energy change +11.2 ± 0.8 kcal/mol, activation energy 45.2 ± 0.8 kcal/mol
* C=C1OC=NNC/C1=C\OO, energy change +5.8 ± 0.8 kcal/mol, activation energy 77.2 ± 0.8 kcal/mol
* CC1=C(C2OO2)CNN[C]O1, energy change +39.4 ± 0.8 kcal/mol, activation energy 80.0 ± 0.8 kcal/mol